Easiest reactions found, calculated (gas phase, electronic energies; relative to separate molecules; products apart, ions in contact; closed-shell steps only)

reaction, barrier, reaction energy (kcal/mol)
CC1CSC(F)=C=C1Cl>>C=CC.FC(=S)C#CCl,47.9 ± 0.7,28.2 ± 0.7
CC1CSC(F)=C=C1Cl>>C/C(CS)=C(\Cl)C#CF,55.9 ± 0.6,16.0 ± 0.6
CC1CSC(F)=C=C1Cl>>CC1CC(C(F)=S)=C1Cl,67.0 ± 2.1,-21.1 ± 0.7
CC1CSC(F)=C=C1Cl>>CC(C=S)C(Cl)=C=CF,69.3 ± 0.6,5.0 ± 0.6
CCC(=O)OCCCO>>C=CCO.CCC(=O)O,55.4 ± 0.4,15.2 ± 0.4
CCC(=O)OCCCO>>C=CCOC(=O)CC.O,70.3 ± 0.4,12.3 ± 0.4
CCC(=O)OCCCO>>C/C=C(/O)OCCCO,74.5 ± 0.4,26.9 ± 0.4
CCC(=O)OCCCO>>CC=C=O.OCCCO,77.1 ± 0.4,40.0 ± 0.4
CCC(=O)OCCCO>>C=O.CCOC(=O)CC,93.4 ± 0.4,17.2 ± 0.4
CC1(C)COCN/C(=C/F)O1>>C=C(C)COCNC(=O)CF,37.6 ± 0.8,-17.2 ± 0.8
CC1(C)COCN/C(=C/F)O1>>C=N/C(=C/F)OC(C)(C)CO,58.4 ± 0.8,9.1 ± 0.8
CC1(C)COCN/C(=C/F)O1>>C=C(C)COCN/C(O)=C/F,62.2 ± 0.8,12.6 ± 0.8
C=C(C=S)[SiH](S)N(C)C>>CN(C)[SiH](S)C1=CSC1,26.0 ± 0.6,-1.4 ± 0.6
C=C(C=S)[SiH](S)N(C)C>>C=CC=S.CN(C)[SiH]=S,45.2 ± 0.7,13.8 ± 0.6
C=C(C=S)[SiH](S)N(C)C>>C=C1CSS[SiH]1N(C)C,58.4 ± 2.1,-16.6 ± 0.6
C=C(C=S)[SiH](S)N(C)C>>CN1CC/C(=C\S)[SiH]1S,59.1 ± 0.7,-18.2 ± 0.6
C=C(C=S)[SiH](S)N(C)C>>CC1=CSS[SiH]1N(C)C,65.4 ± 0.6,-23.3 ± 0.6
CC(=O)OP.O=CC1=[PH]=C1>>CC(=O)OPC1(C=O)CP1,21.4 ± 0.7,-52.9 ± 0.7
CC(=O)OP.O=CC1=[PH]=C1>>C[C@@]1(OP)OC=C2P[C@@H]2O1,32.5 ± 0.7,-0.6 ± 0.7
CC(=O)OP.O=CC1=[PH]=C1>>C[C@@](O)(OP)[C@H]1P=C1C=O,36.4 ± 0.7,-8.7 ± 0.7
CC(=O)OP.O=CC1=[PH]=C1>>C=C(OP)OC(O)C1=CP1,38.5 ± 0.7,18.2 ± 0.7
CC(=O)OP.O=CC1=[PH]=C1>>CC(O)(OP)P1=CC=1C=O,46.1 ± 0.8,-3.9 ± 0.7
C[C@@H](CN)[C@](N)(O)Cl>>CC(CN)C(N)=O.Cl,9.8 ± 0.6,-6.5 ± 0.6
C[C@@H](CN)[C@](N)(O)Cl>>CC(CN)C(=N)O.Cl,18.9 ± 0.6,6.8 ± 0.6
C[C@@H](CN)[C@](N)(O)Cl>>CC(CN)C(=O)Cl.N,33.7 ± 0.6,3.8 ± 0.6
C[C@@H](CN)[C@](N)(O)Cl>>CC(CN)C(=N)Cl.O,55.8 ± 0.6,14.4 ± 0.6
C[C@@H](CN)[C@](N)(O)Cl>>C/C(C[NH3+])=C(/N)O.[Cl-],62.2 ± 0.6,5.9 ± 0.6
C[C@@H](CN)[C@](N)(O)Cl>>CCCN.NC(=O)Cl,85.8 ± 0.6,0.6 ± 0.6
CC(C)SC#CN>>C=CC.NC=C=S,46.4 ± 0.5,17.8 ± 0.5
CC(C)SC#CN>>CC(C)S[C]C=N,72.6 ± 0.5,23.5 ± 0.5
CC[C@@H]1O[C@@]1(C)NC>>CCC(O)/C(C)=N/C,27.3 ± 0.6,-15.5 ± 0.6
CC[C@@H]1O[C@@]1(C)NC>>CCC(C)(C=O)NC,34.6 ± 0.6,-12.8 ± 0.6
CC[C@@H]1O[C@@]1(C)NC>>C=C(NC)C(O)CC,37.0 ± 0.6,-9.4 ± 0.6
CC[C@@H]1O[C@@]1(C)NC>>CCCO/C(C)=N/C,64.5 ± 2.1,-14.6 ± 0.6
CC[C@@H]1O[C@@]1(C)NC>>C/C=C/C(C)(O)NC,64.9 ± 0.6,-9.4 ± 0.6
CC[C@@H]1O[C@@]1(C)NC>>CC[C-]1OC1(C)[NH2+]C,70.3 ± 0.6,66.8 ± 0.6
CC[C@@H]1O[C@@]1(C)NC>>C=C1OC1CC.CN,73.9 ± 0.6,32.6 ± 0.6